Calculated reactions, lowest barriers found (electronic energies, gas phase; products apart; closed-shell steps only)

{
  "reactant": "C[C@H](CO)[C@H](C)N(C)O",
  "reactions_kj_mol": [
    {
      "product": "C/N=C(\\C)C(C)CO.O",
      "reaction_energy": -121,
      "barrier": 243,
      "error": 3,
      "type": "loss of water"
    },
    {
      "product": "C=CC(C)CO.CNO",
      "reaction_energy": 92,
      "barrier": 298,
      "error": 3
    },
    {
      "product": "C=C(C)C(C)N(C)O.O",
      "reaction_energy": 39,
      "barrier": 312,
      "error": 3,
      "type": "loss of water"
    },
    {
      "product": "C=O.CCC(C)N(C)O",
      "reaction_energy": 82,
      "barrier": 338,
      "error": 3,
      "type": "loss of formaldehyde"
    }
  ]
}
{
  "reactant": "C=C1[C@@H](N)CO[C@@H]1Cl",
  "reactions_kj_mol": [
    {
      "product": "C=C(C=O)C(N)CCl",
      "reaction_energy": -16,
      "barrier": 269,
      "error": 2
    },
    {
      "product": "NCC1=CCOC1Cl",
      "reaction_energy": -10,
      "barrier": 300,
      "error": 9,
      "type": "[1,3] shift of a group"
    },
    {
      "product": "C[C@]12N[C@H]1CO[C@@H]2Cl",
      "reaction_energy": 15,
      "barrier": 318,
      "error": 2
    },
    {
      "product": "C/C(=C\\Cl)C(N)C=O",
      "reaction_energy": -4,
      "barrier": 322,
      "error": 9
    },
    {
      "product": "C/C(=C/Cl)C(N)C=O",
      "reaction_energy": -4,
      "barrier": 332,
      "error": 9
    },
    {
      "product": "C[C@]12[C@H](O[C@@H]1Cl)[C@@H]2N",
      "reaction_energy": 121,
      "barrier": 343,
      "error": 2
    },
    {
      "product": "C=C(N)C(=C)C(O)Cl",
      "reaction_energy": 5,
      "barrier": 360,
      "error": 2
    }
  ]
}
{
  "reactant": "NCC(=O)C[O-]",
  "reactions_kj_mol": [
    {
      "product": "N/C=C(\\[O-])CO",
      "reaction_energy": -30,
      "barrier": 77,
      "error": 2,
      "type": "[1,4] hydrogen shift"
    },
    {
      "product": "NC/C([O-])=C\\O",
      "reaction_energy": 18,
      "barrier": 188,
      "error": 2,
      "type": "[1,2] hydrogen shift"
    },
    {
      "product": "N/C=C(/O)C[O-]",
      "reaction_energy": 70,
      "barrier": 284,
      "error": 2,
      "type": "[1,3] hydrogen shift"
    }
  ]
}